Computed reactant, transition state and product (gas phase, no zero-point energy; ±3 kJ/mol)

C/C=C(/Cl)CC(N)OC → C=C(Cl)CC.COC=N

Start (Å)
C 0.75 2.74 -0.29
C 0.54 1.92 0.94
C 0.55 0.58 1.01
Cl 0.31 -0.16 2.57
C 0.76 -0.38 -0.12
C -0.55 -0.89 -0.76
N -1.40 0.15 -1.29
O -1.35 -1.59 0.16
C -0.82 -2.83 0.56
H -0.13 3.34 -0.51
H 0.97 2.13 -1.17
H 1.58 3.43 -0.15
H 0.37 2.46 1.86
H 1.34 0.10 -0.91
H 1.35 -1.23 0.24
H -0.27 -1.55 -1.59
H -1.58 0.84 -0.57
H -0.94 0.62 -2.06
H -1.60 -3.34 1.12
H -0.55 -3.44 -0.31
H 0.06 -2.72 1.20

Saddle point (Å), 192 kJ/mol above the start
C 0.72 2.62 -0.44
C 0.14 1.75 0.66
C 0.72 0.51 0.97
Cl 0.39 -0.11 2.57
C 1.21 -0.38 0.05
C -0.89 -0.84 -0.75
N -1.40 0.37 -0.95
O -1.47 -1.54 0.23
C -0.88 -2.81 0.50
H -0.01 3.35 -0.77
H 1.02 2.04 -1.31
H 1.60 3.16 -0.09
H -0.29 2.29 1.50
H 1.56 -0.01 -0.90
H 1.64 -1.32 0.39
H -0.41 -1.40 -1.54
H -0.96 1.11 -0.08
H -1.07 0.75 -1.83
H -1.59 -3.35 1.12
H -0.71 -3.36 -0.43
H 0.06 -2.68 1.03

Product (Å), 29 kJ/mol from the start
C 0.56 2.44 -0.20
C 0.02 1.58 0.92
C 0.85 0.37 1.22
Cl 0.34 -0.49 2.64
C 1.89 -0.08 0.52
C -1.20 -0.91 -1.38
N -1.58 0.21 -1.81
O -1.58 -1.31 -0.15
C -1.04 -2.57 0.24
H -0.09 3.30 -0.36
H 0.61 1.89 -1.14
H 1.56 2.81 0.03
H -0.06 2.16 1.84
H 2.23 0.45 -0.35
H 2.43 -0.97 0.83
H -0.58 -1.63 -1.92
H -0.99 1.23 0.67
H -1.22 0.35 -2.75
H -1.45 -2.77 1.23
H -1.35 -3.36 -0.45
H 0.04 -2.53 0.30

Bond lengths, start to saddle to product (Å; atoms in order): C5–C6 1.55, 2.30, 3.73; N7–H17 1.01, 1.23, 2.75; C2–H17 2.82, 1.46, 1.09


C/C=C/CC#CN(C)C → C/C=C/C=C\[C]N(C)C ([1,2] hydrogen shift)

Start (Å)
C 0.14 -3.03 2.37
C -0.21 -2.04 1.30
C -1.22 -2.19 0.45
C -1.60 -1.20 -0.63
C -0.74 -0.03 -0.72
C 0.03 0.90 -0.74
N 0.90 1.94 -0.75
C 1.62 2.11 -2.00
C 0.35 3.19 -0.22
H 0.07 -2.58 3.36
H 1.17 -3.39 2.25
H -0.52 -3.90 2.34
H 0.40 -1.15 1.23
H -1.84 -3.08 0.51
H -1.62 -1.71 -1.59
H -2.63 -0.88 -0.46
H 2.43 2.82 -1.85
H 2.03 1.16 -2.32
H 0.96 2.50 -2.80
H 1.17 3.89 -0.08
H -0.13 2.99 0.73
H -0.39 3.63 -0.91

Saddle point (Å), 245 kJ/mol above the start
C 0.59 -2.49 2.21
C -0.07 -1.68 1.14
C -1.08 -2.11 0.38
C -1.77 -1.28 -0.59
C -1.47 0.08 -0.80
C -0.76 1.06 -0.32
N 0.30 1.77 -0.65
C 1.12 1.44 -1.81
C 0.53 3.08 -0.07
H 0.51 -1.98 3.18
H 1.65 -2.62 2.01
H 0.13 -3.47 2.31
H 0.31 -0.67 0.98
H -1.44 -3.13 0.50
H -1.28 -0.67 -1.79
H -2.64 -1.69 -1.09
H 2.17 1.65 -1.59
H 1.01 0.38 -2.03
H 0.82 2.03 -2.68
H 1.58 3.18 0.21
H -0.10 3.18 0.80
H 0.28 3.87 -0.79

Product (Å), 37 kJ/mol from the start
C 0.49 -2.09 2.54
C 0.07 -1.53 1.22
C -0.90 -2.07 0.46
C -1.44 -1.49 -0.76
C -1.34 -0.19 -1.10
C -0.81 0.88 -0.27
N 0.15 1.60 -0.77
C 0.87 1.36 -2.03
C 0.63 2.77 -0.05
H 0.31 -1.38 3.34
H 1.56 -2.31 2.55
H -0.05 -3.01 2.77
H 0.59 -0.65 0.87
H -1.35 -3.00 0.79
H -1.80 0.13 -2.04
H -1.99 -2.15 -1.42
H 1.94 1.46 -1.85
H 0.65 0.35 -2.38
H 0.57 2.09 -2.78
H 1.67 2.64 0.25
H -0.00 2.90 0.83
H 0.56 3.65 -0.69

Changing bonds at start, saddle and product (Å; atoms numbered as listed): C4–H15 1.09, 1.43, 2.10; C5–H15 2.09, 1.25, 1.09


CCC(=O)[C@H](O)[C@@H](Cl)NN → CCC(=O)C(O)/C=N/N.Cl (loss of hydrogen chloride)

Start (Å)
C -0.71 -3.12 -0.72
C -0.25 -1.68 -0.81
C 0.23 -1.14 0.51
O 0.15 -1.75 1.55
C 0.89 0.24 0.53
O 1.26 0.57 1.83
C 0.00 1.32 -0.06
Cl -1.68 1.21 0.73
N 0.61 2.58 0.12
N -0.13 3.71 -0.31
H -1.07 -3.47 -1.69
H -1.52 -3.22 -0.00
H 0.10 -3.77 -0.39
H 0.56 -1.56 -1.54
H -1.06 -1.03 -1.14
H 1.78 0.19 -0.11
H 0.94 -0.15 2.39
H -0.21 1.15 -1.11
H 0.89 2.70 1.08
H -1.11 3.57 -0.11
H -0.01 3.79 -1.31

Saddle point (Å), 93 kJ/mol above the start
C -0.79 -2.91 -0.81
C -0.26 -1.49 -0.83
C 0.39 -1.10 0.48
O 0.34 -1.76 1.48
C 1.24 0.20 0.52
O 1.40 0.67 1.81
C 0.66 1.26 -0.36
Cl -1.86 1.00 1.26
N 0.36 2.37 0.19
N -0.37 3.42 -0.34
H -1.28 -3.14 -1.75
H -1.51 -3.03 -0.01
H 0.01 -3.63 -0.65
H 0.46 -1.34 -1.64
H -1.07 -0.77 -0.97
H 2.22 -0.08 0.12
H 0.60 0.39 2.30
H 0.44 1.11 -1.40
H 0.50 2.41 1.20
H -1.27 3.34 0.15
H -0.56 3.20 -1.32

Product (Å), 37 kJ/mol from the start
C -0.45 -2.98 -1.27
C 0.14 -1.59 -1.21
C 0.41 -1.13 0.20
O 0.07 -1.76 1.18
C 1.15 0.20 0.41
O 1.33 0.44 1.77
C 0.40 1.32 -0.26
Cl -1.19 2.57 3.36
N -0.21 2.19 0.44
N -0.83 3.23 -0.20
H -0.65 -3.26 -2.31
H -1.38 -3.04 -0.71
H 0.23 -3.71 -0.85
H 1.07 -1.51 -1.77
H -0.54 -0.86 -1.66
H 2.12 0.10 -0.09
H 0.89 -0.29 2.23
H 0.40 1.36 -1.35
H -0.55 2.28 2.25
H -1.55 3.60 0.40
H -1.20 2.99 -1.11

Changing bonds at start, saddle and product (Å; atoms numbered as listed): C7–Cl8 1.86, 3.00, 4.15; N9–H19 1.01, 1.02, 1.85; Cl8–H19 2.99, 2.75, 1.31